Computed reactant, transition state and product (gas phase, electronic energies; from a machine-learned potential, ±0.7 kcal/mol)

C=NO[C@](C)(P)[C@@](C)(F)Cl → CC(=P)C(C)(F)Cl.CN=O

20
reactant, positions in Å
C 0.49 -0.59 -2.94
N 0.93 -0.31 -1.78
O -0.10 -0.37 -0.85
C 0.39 -0.15 0.49
C 1.12 1.18 0.58
P 1.51 -1.53 1.10
C -0.93 -0.14 1.30
C -1.98 0.84 0.82
F -1.47 -1.40 1.23
Cl -0.58 0.18 3.02
H 1.21 -0.56 -3.74
H -0.55 -0.84 -3.12
H 2.00 1.14 -0.06
H 1.43 1.38 1.60
H 0.49 1.99 0.23
H 2.39 -1.41 0.01
H 0.78 -2.58 0.51
H -1.63 1.86 0.94
H -2.87 0.70 1.43
H -2.20 0.64 -0.22

20
transition state, 50 kcal/mol above the reactant
C 0.98 -1.20 -2.35
N 0.66 0.10 -2.13
O -0.30 0.18 -1.27
C 0.41 -0.03 0.57
C 1.11 1.31 0.67
P 1.47 -1.43 0.55
C -0.97 -0.11 1.19
C -1.92 1.02 0.89
F -1.57 -1.28 0.84
Cl -0.73 -0.17 2.98
H 1.73 -1.36 -3.11
H 0.18 -1.94 -2.26
H 2.06 1.27 0.15
H 1.30 1.54 1.72
H 0.51 2.09 0.23
H 1.54 -1.40 -1.17
H 0.47 -2.42 0.61
H -1.52 1.97 1.23
H -2.86 0.82 1.41
H -2.10 1.07 -0.18

20
product, 22 kcal/mol relative to the reactant
C 0.97 -0.72 -3.05
N 0.74 0.60 -2.43
O -0.39 0.76 -2.04
C 0.51 -0.27 1.17
C 1.11 1.10 1.07
P 1.41 -1.59 0.66
C -0.89 -0.32 1.73
C -1.86 0.65 1.09
F -1.43 -1.57 1.63
Cl -0.79 0.04 3.49
H 1.25 -0.53 -4.09
H 0.08 -1.34 -2.98
H 2.16 1.04 0.81
H 1.00 1.64 2.01
H 0.61 1.68 0.29
H 1.82 -1.17 -2.54
H 0.45 -2.60 0.92
H -1.54 1.67 1.25
H -2.84 0.51 1.54
H -1.91 0.45 0.02

Bond lengths, start to saddle to product (Å; atoms in order): O3–C4 1.44, 1.98, 3.48; P6–H16 1.41, 1.73, 3.26; C1–H16 3.60, 1.32, 1.09


C=C/N=C\C(C)=C\C → CC1=CN=CCC1C (ring closure (ring of 6))

19
reactant, positions in Å
C -1.30 -1.66 1.75
C -2.03 -1.02 0.84
N -2.16 0.37 0.74
C -1.22 1.13 0.35
C 0.13 0.77 -0.18
C 1.24 1.61 0.38
C 0.25 -0.17 -1.11
C 1.50 -0.64 -1.77
H -1.34 -2.74 1.83
H -0.68 -1.12 2.45
H -2.69 -1.57 0.17
H -1.42 2.20 0.41
H 0.98 2.66 0.35
H 2.17 1.47 -0.16
H 1.42 1.36 1.43
H -0.66 -0.68 -1.43
H 1.67 -1.69 -1.55
H 2.38 -0.09 -1.45
H 1.42 -0.55 -2.86

19
transition state, 46 kcal/mol above the reactant
C -1.12 -1.44 1.18
C -2.27 -0.84 0.60
N -2.38 0.42 0.24
C -1.25 1.21 0.28
C 0.01 0.82 -0.16
C 1.16 1.77 -0.00
C 0.23 -0.47 -0.72
C 1.61 -0.99 -0.97
H -1.08 -2.52 1.27
H -0.41 -0.85 1.74
H -3.14 -1.46 0.42
H -1.41 2.24 0.57
H 0.81 2.76 0.29
H 1.73 1.87 -0.93
H 1.85 1.42 0.77
H -0.59 -0.95 -1.22
H 1.59 -2.07 -1.14
H 2.28 -0.79 -0.14
H 2.05 -0.54 -1.87

19
product, -25 kcal/mol relative to the reactant
C -0.83 -1.37 0.54
C -2.20 -0.76 0.56
N -2.40 0.50 0.46
C -1.26 1.31 0.30
C -0.07 0.87 -0.13
C 1.05 1.82 -0.44
C 0.11 -0.61 -0.38
C 1.54 -1.09 -0.21
H -0.88 -2.43 0.27
H -0.43 -1.32 1.57
H -3.07 -1.40 0.68
H -1.44 2.37 0.46
H 0.75 2.85 -0.26
H 1.36 1.73 -1.48
H 1.93 1.61 0.17
H -0.20 -0.80 -1.42
H 1.60 -2.17 -0.37
H 1.89 -0.88 0.80
H 2.22 -0.61 -0.91

Changing bonds at start, saddle and product (Å; atoms numbered as listed): C1–C7 3.58, 2.53, 1.52